Calculated relative energies of isomers, kJ/mol (gas phase, electronic energies; best shapes found)

C#CP1CCCC1  0
C#CP(C=C)CC  79 ± 2
CCP1=C=CCC=1  265 ± 9

---

CCC1SCNC1=O  0
CCC1SCN=C1O  34 ± 2
CCCSCN=C=O  55 ± 2
CC/C=C(\O)NC=S  95 ± 2
CCC1=C(O)NCS1  102 ± 2
C=NC(=O)C(S)CC  102 ± 2
CCC(C=O)SC=N  112 ± 2
C/C=C/C(O)=[NH+]\C[S-]  224 ± 2

---

CC(C)=CC(=S)S  0
C=C(C)CC(=S)S  11 ± 2
C=C(C)C=C(S)S  41 ± 2

---

C/N=C1\COC(=O)CN1C  0
C/N=C1\COC(O)=CN1C  80 ± 3
C/N=C(\CO)N(C)C=C=O  157 ± 3
C=N[C-]1COC(O)C=[N+]1C  191 ± 3
C[N-]C1=COC(O)C=[N+]1C  258 ± 9

---

C[C@@H]1CCC[C@H]1N  0
CCCC(C)C=N  43 ± 2
CCC/C(C)=C\N  46 ± 2

---

C=NC(C)(C)C1(CBr)CC1  0
C/N=C\C(C)C1(CBr)CC1  7 ± 3
CN1CC1(C)C1(CBr)CC1  44 ± 3
C=[N+](C)[C-](C)C1(CBr)CC1  135 ± 3
C[NH+]1[CH-]C1(C)C1(CBr)CC1  252 ± 3